Isomers, calculated energies in kJ/mol (gas phase, electronic energies; best shapes found; ±3 kJ/mol)

C=C(N)N(NC=O)C(Cl)CC < C=C(N)N(N)[C@H](Cl)[C@@H](C)C=O < C=C(N)N(N)C(Cl)/C(C)=C/O
0, 50, 73

---

C/C=C(\N)C(C)NN < CC[C@]1(N)[C@H](C)N1N < CCC1([NH3+])[C-](C)N1N
0, 37, 296